Computed barriers and reaction energies (electronic energies, gas phase; products apart; ±0.02 eV)

C[S:1][CH:2](C)/C=C\[NH2:3] → C/[CH:2]=C/C=[NH:3].C[SH:1] (loss of methanethiol): broken S1–C2, N3–H4; formed S1–H4; barrier 1.47 eV; ΔE = +0.84 eV

C[CH:3](/C=[CH:4]\N)[S:2][CH3:1] → C/[CH:3]=C/[CH2:4]N.[CH2:1]=[S:2] (fragmentation): broken C1–H5, S2–C3; formed C4–H5; barrier 2.15 eV; ΔE = +1.43 eV

CS[CH:1](/C=C\[NH2:3])[CH3:2] → CS/[CH:1]=C/C=[NH:3].[CH4:2] (loss of methane): broken C1–C2, N3–H4; formed C2–H4; barrier 2.89 eV; ΔE = +0.65 eV